Dissociation, calculated reaction energy (electronic energies, gas phase; products in contact)

reaction energy in kcal/mol
N#CC([O-])O>>O=CO.[C-]#N  -6.3 ± 0.3
NC(N)(Cl)C/N=C\F>>NC(=[NH2+])C/N=C\F.[Cl-]  -9.9 ± 0.6
CCN(S)OCS>>CCN=[SH+].[O-]CS  38.9 ± 2.1
C=C1O[C@H](N)[C@](C)(Cl)O1>>C=C1OC(N)C(C)=[O+]1.[Cl-]  48.1 ± 0.6